Computed reactions, easiest found (gas phase, no zero-point energy; reactants and products apart; ±0.6 kcal/mol)

# C=C(F)OC#N.CC(=O)SS
1. CC(=O)SSC(C)(F)OC#N; barrier 42.0 kcal/mol; ΔE = -32.5 kcal/mol
2. CC(=O)C(F)(CSS)OC#N; barrier 50.8 kcal/mol; ΔE = -22.9 kcal/mol
3. CC(CC(=O)F)(OC#N)SS; barrier 52.5 kcal/mol; ΔE = -37.1 kcal/mol
4. C=C(OCC(F)OC#N)SS; barrier 52.7 kcal/mol; ΔE = 0.6 kcal/mol

* * *

# C#CC(F)(C=C)CO
1. C=C=C(F)C=C.C=O; barrier 45.3 kcal/mol; ΔE = 17.1 kcal/mol
2. C#C/C(F)=C/C.C=O; barrier 46.2 kcal/mol; ΔE = 15.3 kcal/mol
3. C#C/C(F)=C\C.C=O; barrier 46.8 kcal/mol; ΔE = 15.4 kcal/mol
4. C#C/C(C=C)=C/O.F; barrier 63.5 kcal/mol; ΔE = 1.5 kcal/mol
5. C#C.C=C=C(F)CO; barrier 70.1 kcal/mol; ΔE = 40.2 kcal/mol
6. C#C[C@]1(F)CO[C@H]1C; barrier 70.7 kcal/mol; ΔE = 5.6 kcal/mol
7. C=CC1(F)COC1=C; barrier 78.5 kcal/mol; ΔE = -9.7 kcal/mol